Computed reactions, easiest found (gas phase, electronic energies; reactants and products apart)

From CO[C@H](C=S)[C@H](Br)[C@@H](C)N=S
1. COC1=CSN(S)[C@H](C)[C@H]1Br; Ea = 17.7 ± 2.1 kcal/mol   ΔE = -26.0 ± 2.1 kcal/mol
2. C=O.C[C@@H](N=S)[C@@H](Br)/C=C/S; Ea = 40.3 ± 2.1 kcal/mol   ΔE = 6.2 ± 2.1 kcal/mol
3. Br.COC(C=S)/C=C(/C)N=S; Ea = 50.4 ± 2.1 kcal/mol   ΔE = 10.9 ± 2.1 kcal/mol
4. CO[C@H](C=S)[C@H](Br)/C(C)=N\S; Ea = 55.5 ± 2.1 kcal/mol   ΔE = -21.0 ± 2.1 kcal/mol


From CC1(C(N)=S)C=NC=N1
1. CC1=NC=NC1C(N)=S; Ea = 31.1 ± 0.6 kcal/mol   ΔE = -3.5 ± 0.6 kcal/mol
2. CC1(C(=N)[S-])C=NC=[NH+]1; Ea = 32.3 ± 0.7 kcal/mol   ΔE = 29.5 ± 0.7 kcal/mol
3. CC1N=CN=C1C(N)=S; Ea = 33.2 ± 0.6 kcal/mol   ΔE = -3.7 ± 0.6 kcal/mol
4. CC1(C(=N)S)C=NC=N1; Ea = 41.3 ± 0.6 kcal/mol   ΔE = 13.1 ± 0.6 kcal/mol
5. CC1=NCN=C1.N=C=S; Ea = 48.2 ± 0.6 kcal/mol   ΔE = 16.1 ± 0.6 kcal/mol
6. Cn1cncc1C(N)=S; Ea = 51.4 ± 0.6 kcal/mol   ΔE = -11.8 ± 0.6 kcal/mol


From CP1CC1(N)F.N[C@H]1N[C@@H]1SS
1. CP(N1[C@H](N)[C@H]1SS)[C@](C)(N)F; Ea = 50.9 ± 0.8 kcal/mol   ΔE = -32.6 ± 0.8 kcal/mol


From CC1=C(N2NO2)N1.O=CC1NP1O
1. CC1=N[C@]1([C@@H](O)[C@@H]1NP1O)N1NO1; Ea = 6.0 ± 0.9 kcal/mol   ΔE = -57.5 ± 0.9 kcal/mol


From C=C(C)C(C)C(=S)[SiH2]CCO
1. C[C@H]1C[Si@@H](CCO)C(=S)[C@@H]1C; Ea = 49.1 ± 0.8 kcal/mol   ΔE = -23.5 ± 0.8 kcal/mol
2. C/C=C(\S)[SiH2]CCO.C=C=C; Ea = 61.4 ± 0.8 kcal/mol   ΔE = 36.3 ± 0.8 kcal/mol
3. C=C[SiH2]C(=S)C(C)C(=C)C.O; Ea = 67.6 ± 0.8 kcal/mol   ΔE = 13.4 ± 0.8 kcal/mol
4. C=CC.CC(=C=S)[SiH2]CCO; Ea = 82.0 ± 0.8 kcal/mol   ΔE = 20.3 ± 0.8 kcal/mol
5. CC1=C([SiH2]CCO)SC1(C)C; Ea = 82.1 ± 0.8 kcal/mol   ΔE = -7.2 ± 0.8 kcal/mol
6. C=C(C)C(C)C(=S)[SiH2]C.C=O; Ea = 89.4 ± 0.8 kcal/mol   ΔE = 16.6 ± 0.8 kcal/mol


From C/C(CS)=C(/C)P(C)OS
1. C[C@H](P(C)OS)[C@]1(C)CS1; Ea = 52.7 ± 0.7 kcal/mol   ΔE = -3.5 ± 0.7 kcal/mol
2. C=C(C)C(=C)P(C)OS.S; Ea = 53.2 ± 0.7 kcal/mol   ΔE = 19.6 ± 0.7 kcal/mol
3. C[C@H]1P(C)OS[C@]1(C)CS; Ea = 59.3 ± 2.1 kcal/mol   ΔE = -18.7 ± 0.7 kcal/mol
4. C.C=C(CS)/C(C)=P/OS; Ea = 72.6 ± 0.8 kcal/mol   ΔE = 23.1 ± 0.7 kcal/mol
5. C/C=C(/C)P(C)OS.C=S; Ea = 80.5 ± 0.7 kcal/mol   ΔE = 29.0 ± 0.7 kcal/mol


From CSC(C)(O)CN
1. CC(=O)CN.CS; Ea = 29.2 ± 0.5 kcal/mol   ΔE = 14.1 ± 0.5 kcal/mol
2. C/C(O)=C/N.CS; Ea = 68.3 ± 0.5 kcal/mol   ΔE = 19.9 ± 0.5 kcal/mol
3. C=C(CN)SC.O; Ea = 75.0 ± 0.5 kcal/mol   ΔE = 18.4 ± 0.5 kcal/mol
4. CN.CSC(C)=O; Ea = 89.9 ± 0.5 kcal/mol   ΔE = 8.5 ± 0.5 kcal/mol


From CCC(Cl)C#N.CNC(=S)N=O
1. CCC(Cl)(C#N)O/N=C(\S)NC; Ea = 39.4 ± 2.2 kcal/mol   ΔE = -21.4 ± 0.8 kcal/mol
2. CCC(Cl)C(=N)S/C(N=O)=N\C; Ea = 40.8 ± 0.8 kcal/mol   ΔE = 3.3 ± 0.8 kcal/mol
3. CCC(Cl)C(=N)N(C)C(=S)N=O; Ea = 64.9 ± 0.9 kcal/mol   ΔE = -2.0 ± 0.8 kcal/mol